Isomers, calculated energies in kcal/mol (electronic energies, gas phase; best shapes found; from a machine-learned potential, ±0.6 kcal/mol)

isomer,energy
COC1=NOCC1C,0.0
C=C(C)/C(=N\O)OC,10.0
C=C(C)/C(=[NH+]\[O-])OC,24.6
C=C(C)C(N=O)OC,31.3